Easiest reactions found, calculated (gas phase, no zero-point energy; reactants and products apart)

reactant: C=CC(C)(Br)CO
product: C/C(=C\CBr)CO
barrier: 172 ± 2 kJ/mol
reaction energy: +6 ± 2 kJ/mol

reactant: C=CC(C)(Br)CO
product: Br.C=CC(=C)CO
barrier: 174 ± 2 kJ/mol
reaction energy: +89 ± 2 kJ/mol

reactant: C=CC(C)(Br)CO
product: C/C=C(\C)Br.C=O
barrier: 201 ± 2 kJ/mol
reaction energy: +86 ± 2 kJ/mol

reactant: C=CC(C)(Br)CO
product: C[C@]1(CO)C[C@@H]1Br
barrier: 230 ± 2 kJ/mol
reaction energy: +40 ± 2 kJ/mol

reactant: C=CC(C)(Br)CO
product: Br.C=C=C(C)CO
barrier: 256 ± 9 kJ/mol
reaction energy: +138 ± 2 kJ/mol

reactant: C=CC(C)(Br)CO
product: C[C@H]1OC[C@@]1(C)Br
barrier: 296 ± 2 kJ/mol
reaction energy: +31 ± 2 kJ/mol

reactant: C=CC(C)(Br)CO
product: C[C@H]1OC[C@]1(C)Br
barrier: 303 ± 2 kJ/mol
reaction energy: +29 ± 2 kJ/mol

reactant: C=CC(C)(Br)CO
product: CC1(Br)CCOC1
barrier: 323 ± 2 kJ/mol
reaction energy: -32 ± 2 kJ/mol

reactant: C=CC(C)(Br)CO
product: C=CC(C)Br.C=O
barrier: 398 ± 2 kJ/mol
reaction energy: +90 ± 2 kJ/mol


reactant: CC(N)CO.CCP(C)C=N
product: CCP(C)[C@H](N)OC[C@@H](C)N
barrier: 162 ± 3 kJ/mol
reaction energy: -58 ± 3 kJ/mol


reactant: CC1=C(Br)PC1
product: C=C(C)C(=P)Br
barrier: 115 ± 2 kJ/mol
reaction energy: +19 ± 2 kJ/mol

reactant: CC1=C(Br)PC1
product: C[C@]12CP1[C@@H]2Br
barrier: 225 ± 9 kJ/mol
reaction energy: +9 ± 2 kJ/mol

reactant: CC1=C(Br)PC1
product: CC1=C(PBr)C1
barrier: 263 ± 2 kJ/mol
reaction energy: +64 ± 2 kJ/mol

reactant: CC1=C(Br)PC1
product: C/C(Br)=C1\CP1
barrier: 332 ± 2 kJ/mol
reaction energy: +46 ± 2 kJ/mol


reactant: CSC1C=CN=C1
product: CSC1C=CC=N1
barrier: 87 ± 2 kJ/mol
reaction energy: -10 ± 2 kJ/mol

reactant: CSC1C=CN=C1
product: CSC1=CC=NC1
barrier: 109 ± 2 kJ/mol
reaction energy: -27 ± 2 kJ/mol

reactant: CSC1C=CN=C1
product: CSC1=CN=CC1
barrier: 119 ± 2 kJ/mol
reaction energy: -14 ± 2 kJ/mol

reactant: CSC1C=CN=C1
product: C1=CCN=C1.C=S
barrier: 174 ± 2 kJ/mol
reaction energy: +101 ± 2 kJ/mol

reactant: CSC1C=CN=C1
product: C=S.c1cc[nH]c1
barrier: 192 ± 2 kJ/mol
reaction energy: +39 ± 2 kJ/mol


reactant: C/C=C(NC)/C(C)=C\N
product: CC/C(NC)=C(/C)C=N
barrier: 117 ± 3 kJ/mol
reaction energy: -1 ± 3 kJ/mol

reactant: C/C=C(NC)/C(C)=C\N
product: CC=C=C(C)C=N.CN
barrier: 220 ± 3 kJ/mol
reaction energy: +133 ± 3 kJ/mol

reactant: C/C=C(NC)/C(C)=C\N
product: CN[C@H]1[C@H](C)[C@]1(C)C=N
barrier: 309 ± 9 kJ/mol
reaction energy: +47 ± 3 kJ/mol


reactant: NC1(F)CCCS1
product: F.N=C1CCCS1
barrier: 150 ± 2 kJ/mol
reaction energy: +32 ± 2 kJ/mol

reactant: NC1(F)CCCS1
product: F.NC1=CCCS1
barrier: 154 ± 2 kJ/mol
reaction energy: +63 ± 2 kJ/mol

reactant: NC1(F)CCCS1
product: N=C(F)CCCS
barrier: 198 ± 2 kJ/mol
reaction energy: +42 ± 2 kJ/mol

reactant: NC1(F)CCCS1
product: F.N[C@]12C[C@H]1CS2
barrier: 241 ± 2 kJ/mol
reaction energy: +177 ± 2 kJ/mol

reactant: NC1(F)CCCS1
product: N/C(F)=C/CCS
barrier: 269 ± 2 kJ/mol
reaction energy: +82 ± 2 kJ/mol

reactant: NC1(F)CCCS1
product: C=CCC(N)(F)S
barrier: 328 ± 9 kJ/mol
reaction energy: +75 ± 2 kJ/mol

reactant: NC1(F)CCCS1
product: CCCSC(=N)F
barrier: 438 ± 2 kJ/mol
reaction energy: +55 ± 2 kJ/mol


reactant: C#C[C@H]1C[C@H]1N
product: C=C=CCC=N
barrier: 133 ± 2 kJ/mol
reaction energy: -48 ± 2 kJ/mol

reactant: C#C[C@H]1C[C@H]1N
product: NC1C=C=CC1
barrier: 236 ± 2 kJ/mol
reaction energy: +99 ± 2 kJ/mol

reactant: C#C[C@H]1C[C@H]1N
product: C#CC(=C)CN
barrier: 281 ± 2 kJ/mol
reaction energy: -33 ± 2 kJ/mol

reactant: C#C[C@H]1C[C@H]1N
product: C=C1N[C@@H]2C[C@H]12
barrier: 399 ± 2 kJ/mol
reaction energy: -13 ± 2 kJ/mol


reactant: FC=C=CS.N=CC(N)Cl
product: N[C@H](Cl)[C@H](N)/C(C=S)=C/F
barrier: 54 ± 3 kJ/mol
reaction energy: -178 ± 3 kJ/mol